Retro-[2+1] cycloaddition: 6 computed examples (gas phase, electronic energies; products apart; closed-shell steps only; ±0.5 kcal/mol)

(barrier, reaction energy; kcal/mol)
- O=C1OC1(Br)C1CC1 → O=C(Br)C1CC1.[C-]#[O+]: 17, -26
- C[C@@H]1C(=O)[C@@H]1C=O → C/C=C\C=O.[C-]#[O+]: 23, -20
- CC1(O)NC1=O → CC(=N)O.[C-]#[O+]: 27, -28
- NCC1=CC1=O → C#CCN.[C-]#[O+]: 34, -6
- C[C@@]1([C@H]2NO2)OC1=S → CC(=O)C1NO1.[C-]#[S+]: 41, 22
- C=C1C[C@@]12O[C@@H]2N → C=C1CC1=O.[CH]N: 46, 48